Loss of fluoromethane: 6 computed examples (electronic energies, gas phase; products apart; closed-shell steps only; ±0.5 kcal/mol)

(barrier, reaction energy; kcal/mol)
CS(=O)C(F)Cl | CF.O=S=CCl | 83 | 15
CC(C)(C)C(F)Cl | CC(C)=CCl.CF | 110 | 28
CSC(F)Cl | CF.S=CCl | 84 | 22
CS[C@]1(F)[C@H](C)N1C | CF.CSC1=NC1C | 94 | 22
CCC(F)Cl | C=CCl.CF | 112 | 31
COC(F)Cl | CF.O=CCl | 76 | 9